Lowest calculated barriers found (gas phase, electronic energies; products apart; closed-shell steps only; from a machine-learned potential)

**N#CC(N)CCF**

| product | reaction energy (kcal/mol) | barrier (kcal/mol) |
|---|---|---|
| N=CCCF.[C-]#[NH+] | 39.1 ± 0.5 | 53.3 ± 0.5 |
| C=CC(N)C#N.F | 14.1 ± 0.5 | 65.9 ± 0.5 |
| N.N#C/C=C/CF | 15.2 ± 0.5 | 68.9 ± 0.5 |
| N.N#C/C=C\CF | 16.1 ± 0.5 | 71.0 ± 0.5 |
| C=CF.N=C=CN | 55.0 ± 0.5 | 75.7 ± 0.5 |
| N=C1[C@H](N)[C@H]1CF | 39.2 ± 0.5 | 114.2 ± 0.5 |


**N#C[C@](N)(S)C[C@H]1CO1**

| product | reaction energy (kcal/mol) | barrier (kcal/mol) |
|---|---|---|
| N#C[C@]([NH3+])([S-])C[C@H]1CO1 | 16.3 ± 0.6 | 27.9 ± 0.6 |
| N#CC(=N)CC1CO1.S | 16.3 ± 0.6 | 45.8 ± 0.6 |
| N#C/C(N)=C\C1CO1.S | 16.3 ± 0.6 | 55.4 ± 2.1 |
| CC(=O)CC(N)(S)C#N | -26.9 ± 0.6 | 63.0 ± 2.1 |
| N=C1S[C@]1(N)C[C@H]1CO1 | 12.6 ± 0.6 | 65.3 ± 0.6 |
| N#CC(N)(S)/C=C/CO | -8.3 ± 0.6 | 65.9 ± 0.6 |


**N#CC(N)(CO)CC=O**

| product | reaction energy (kcal/mol) | barrier (kcal/mol) |
|---|---|---|
| N#C[C@]1(N)CO[C@@H](O)C1 | -4.3 ± 0.6 | 39.7 ± 0.6 |
| C=CO.N#CC(=N)CO | 30.2 ± 0.6 | 47.4 ± 0.6 |
| C=O.N=C=C(N)CC=O | 49.6 ± 0.6 | 54.8 ± 0.6 |
| N#CC(N)(/C=C\O)CO | 5.5 ± 0.6 | 55.8 ± 0.7 |
| N.N#C/C(=C/O)CC=O | 9.4 ± 0.6 | 73.1 ± 0.6 |
| N=C1OCC1(N)CC=O | 13.0 ± 0.6 | 79.5 ± 0.7 |
| C=C=O.N=C=C(N)CO | 52.6 ± 0.6 | 89.6 ± 0.6 |


**N#CC(N)(N)CCCl**

| product | reaction energy (kcal/mol) | barrier (kcal/mol) |
|---|---|---|
| N.N#CC(=N)CCCl | 15.7 ± 0.6 | 58.0 ± 0.6 |
| C=CC(N)(N)C#N.Cl | 20.4 ± 0.6 | 64.1 ± 0.6 |
| C=CCl.N=C=C(N)N | 55.7 ± 0.6 | 70.9 ± 0.6 |


**CC(C)(C)C(N)(C#N)CC(=O)O**

| product | reaction energy (kcal/mol) | barrier (kcal/mol) |
|---|---|---|
| C=C(O)O.CC(C)(C)C(=N)C#N | 43.7 ± 0.8 | 53.6 ± 0.9 |
| CC(C)(C)C1(N)CC(=O)OC1=N | 1.3 ± 0.8 | 68.3 ± 0.8 |
| C=C(C)C.N=C=C(N)CC(=O)O | 50.6 ± 0.8 | 73.8 ± 0.8 |
| CC(C)(C)C(C)(N)C#N.O=C=O | -5.9 ± 0.8 | 80.9 ± 0.8 |
| CC(C)C.N#CC(=N)CC(=O)O | 23.1 ± 0.8 | 108.1 ± 0.8 |
| CC(C)(C)C(N)(C#N)CO.[C-]#[O+] | 25.3 ± 0.8 | 118.1 ± 0.8 |


**CP(C)CC(N)C#N**

| product | reaction energy (kcal/mol) | barrier (kcal/mol) |
|---|---|---|
| CP(C)CC=N.[C-]#[NH+] | 38.2 ± 0.6 | 51.1 ± 0.6 |
| CP(C)/C=C\C#N.N | 14.1 ± 0.6 | 66.8 ± 0.6 |
| CP(C)/C=C/C#N.N | 13.4 ± 0.6 | 67.9 ± 0.6 |
| C=CC#N.CP(C)N | 12.9 ± 0.6 | 81.4 ± 0.6 |
| C.CP1CC(C#N)N1 | 17.6 ± 0.6 | 93.7 ± 0.6 |
| CP(C)[C@H]1C(=N)[C@@H]1N | 37.0 ± 0.6 | 109.5 ± 0.6 |


**N#CC(N)(CC1CCC1)C(N)=O**

| product | reaction energy (kcal/mol) | barrier (kcal/mol) |
|---|---|---|
| N#CC(N)(CC1CCC1)C(=N)O | 13.8 ± 0.8 | 49.7 ± 0.8 |
| N=C=C(N)CC1CCC1.N=C=O | 43.9 ± 0.8 | 61.5 ± 0.8 |
| N.N#C/C(=C\C1CCC1)C(N)=O | 9.1 ± 0.8 | 79.1 ± 0.8 |
| N#CC(N)CC1CCC1.N=C=O | 16.0 ± 0.8 | 88.0 ± 0.8 |
| CCC/C=C/C(N)(C#N)C(N)=O | -4.1 ± 0.8 | 99.9 ± 0.8 |


**CCC(N)(F)C#N**

| product | reaction energy (kcal/mol) | barrier (kcal/mol) |
|---|---|---|
| CCC(=N)C#N.F | 12.7 ± 0.5 | 48.2 ± 0.5 |
| C/C=C(\N)C#N.F | 12.6 ± 0.5 | 50.8 ± 0.5 |
| CCC(=N)F.[C-]#[NH+] | 32.0 ± 0.5 | 52.9 ± 0.6 |
| C/C=C(/N)C#N.F | 12.6 ± 0.5 | 81.3 ± 0.5 |
| C/C=C(/F)C#N.N | 22.3 ± 0.5 | 82.0 ± 0.5 |
| CC.N#CC(=N)F | 24.7 ± 0.5 | 110.7 ± 0.5 |